Computed barriers for different R in [R]C1=CC(=O)NC1=O with phosphaethene ([4+2] cycloaddition) (gas phase, no zero-point energy; relative to separate molecules; lowest routes found; ±0.8 kcal/mol)

R = propynyl: C=P.CC#CC1=CC(=O)NC1=O → CC#CC1=C2NC(=O)C1PCO2

barrier, reaction energy (kcal/mol)
R = propynyl, 41.5, 33.1
R = fluoro, 42.3, 32.1
R = methylthio, 44.9, 35.3
R = aminomethyl, 45.1, 37.1
R = methoxy, 46.9, 34.7
R = H, 47.5, 34.4
R = 2-hydroxyethyl, 48.2, 38.0
R = allyl, 48.2, 36.9